Easiest reactions found, calculated (electronic energies, gas phase; relative to separate molecules; products apart, ions in contact; closed-shell steps only)

Start: CC1=CC1[SiH3].CN(P)/N=C\Cl
  C[C@H]1[C@@H]([SiH3])[C@@H]1PN(C)/N=C\Cl   activation energy 94 ± 3 kJ/mol; reaction energy -225 ± 3 kJ/mol


Start: C#CC(N)(N)C1(CC)COC1
  C#CC(N)(N)C(=C)CC.C=O   activation energy 287 ± 3 kJ/mol; reaction energy +41 ± 3 kJ/mol
  CC[C@]12CO[C@H]1C[C-]1[NH2+][C@@]12N   activation energy 313 ± 3 kJ/mol; reaction energy +97 ± 3 kJ/mol
  NC12[NH2+][C-]1CCCC21COC1   activation energy 329 ± 3 kJ/mol; reaction energy +103 ± 3 kJ/mol
  C=C1CCC2(COC2)C1(N)N   activation energy 338 ± 3 kJ/mol; reaction energy -131 ± 3 kJ/mol
  C=C1NC1(N)C1(CC)COC1   activation energy 369 ± 3 kJ/mol; reaction energy +10 ± 3 kJ/mol


Start: CC(=O)CCB(C=S)CN
  C=C(O)CCB(C=S)CN   activation energy 292 ± 3 kJ/mol; reaction energy +51 ± 3 kJ/mol
  C/C(O)=C/CB(C=S)CN   activation energy 306 ± 3 kJ/mol; reaction energy +37 ± 3 kJ/mol


Start: COC(=S)CBr.COCC(=O)O
  COCC(=O)OC(S)(CBr)OC   activation energy 77 ± 4 kJ/mol; reaction energy -7 ± 4 kJ/mol
  CO/C=C(\O)OC(S)(CBr)OC   activation energy 189 ± 4 kJ/mol; reaction energy +101 ± 4 kJ/mol
  C/[O+]=C/C(=O)O.COC([S-])CBr   activation energy 222 ± 9 kJ/mol; reaction energy +219 ± 9 kJ/mol
  CO.COCC(=O)OC(=S)CBr   activation energy 233 ± 4 kJ/mol; reaction energy +74 ± 4 kJ/mol
  COCC(=O)OSC(CBr)OC   activation energy 238 ± 4 kJ/mol; reaction energy +58 ± 4 kJ/mol


Start: C[BH2-][O+]1CC1N(C)C
  CBOC(C)N(C)C   activation energy 177 ± 2 kJ/mol; reaction energy -275 ± 2 kJ/mol


Start: CC(O)CS.CC1=[O+]CC=[BH-]1
  C[C@H](O)[C@@H](S)[C@]1(C)[BH-]=CC[OH+]1   activation energy 334 ± 3 kJ/mol; reaction energy +54 ± 3 kJ/mol